Lowest calculated barriers found (electronic energies, gas phase; reactants and products apart; closed-shell steps only; ±0.8 kcal/mol)

Start: CSC1NO1.N#CNC(O)S
→ CS[C@H]1ON1C(=N)N[C@H](O)S: reaction energy -20.6 kcal/mol   Ea = 43.8 kcal/mol  (addition)
→ CSC1NO1.N=C=NC(O)S: reaction energy 4.2 kcal/mol   Ea = 48.7 kcal/mol  (hydrogen shift, carried by another molecule)